Loss of acetaldehyde, calculated (gas phase, no zero-point energy; products apart; closed-shell steps only; from a machine-learned potential)

reaction energy in kJ/mol
C=CONCF | CC=O.N=CF | -148 ± 2
C=C=COC(C)O | C=CC=O.CC=O | -46 ± 1
C=C(Cl)C(N)OCC | C/C(Cl)=C/N.CC=O | 7 ± 2
C[C@@H](O)[C@@H](C)C#N | CC=C=N.CC=O | 177 ± 2
CC(O)SN(C)P | CC=O.CN(P)S | 74 ± 2
C=C=C(OC#N)C(C)O | CC#COC#N.CC=O | 120 ± 3
C=COC1(C)CN1C | C=C1CN1C.CC=O | 75 ± 2
CCOC(C=O)(OC)OC | CC=O.COC(=CO)OC | 95 ± 2
C=COC1(C)CN1C | CC1=CN1C.CC=O | 187 ± 2
CC(=O)OC=O | CC=O.O=C=O | -33 ± 1
CCC(C)(C)ON(C)C(C)O | CC=O.CCC(C)(C)ONC | 74 ± 3
CCOC(=O)O | CC=O.O[C]O | 273 ± 1